Computed activation energies (electronic energies, gas phase; relative to separate molecules; machine-learned potential)

Start: C=C(C#N)C1(C)CC(=O)O1
- C=C(C)C(=C)C#N.O=C=O: barrier 39 ± 1 kcal/mol  (retro-[2+2] cycloaddition)
- C=C(C#N)C(C)=O.C=C=O: barrier 60 ± 1 kcal/mol  (retro-[2+2] cycloaddition)
- C=C1CC(=O)O1.C=C=C=N: barrier 88 ± 1 kcal/mol
Start: C=C1CCN1CO
- C=O.CC1=NCC1: barrier 36 ± 1 kcal/mol  (loss of formaldehyde)
- C=C1CCN1.C=O: barrier 48 ± 1 kcal/mol  (loss of formaldehyde)
- OCN=C1CCC1: barrier 56 ± 2 kcal/mol  ([1,3] shift of a group)
- C=NC(=C)CCO: barrier 80 ± 1 kcal/mol
- CC1=[N+](CO)[CH-]C1: barrier 81 ± 1 kcal/mol  ([1,4] hydrogen shift)
- OCN1C[C@@H]2C[C@@H]21: barrier 83 ± 1 kcal/mol
- C=C=C.C=NCO: barrier 83 ± 2 kcal/mol  (retro-[2+2] cycloaddition)
Start: CO[C@@](C)(Br)[C@H](O)F
- Br.C=C(OC)C(O)F: barrier 40 ± 1 kcal/mol  (loss of hydrogen bromide)
- Br.CO/C(C)=C(/O)F: barrier 46 ± 1 kcal/mol  (loss of hydrogen bromide)
- COC(C)(Br)C=O.F: barrier 51 ± 1 kcal/mol  (loss of hydrogen fluoride)
- CO[C@](C)(O)[C@H](F)Br: barrier 61 ± 1 kcal/mol
- CBr.CC(=O)C(O)F: barrier 73 ± 1 kcal/mol  (loss of bromomethane)
- C=C(Br)C(O)F.CO: barrier 74 ± 1 kcal/mol  (loss of methanol)
Start: CBC(C)=N.FC1=C(F)S1
- CBC(F)(C(C)=N)C(F)=S: barrier -3 ± 1 kcal/mol